Isomers by computed energy, kJ/mol (gas phase, electronic energies; best shapes found; from a machine-learned potential, ±3 kJ/mol)

O=C1CCN(C(F)Cl)C1  0
O=C(CCCl)C/N=C\F  33
OC1=CN(C(F)Cl)CC1  52
OC1=CCN(C(F)Cl)C1  53
C=C(O)CC/N=C(/F)Cl  67
C=CN(CC=O)C(F)Cl  97
[O-]C1=CC[NH+](C(F)Cl)C1  214